Calculated reactions, lowest barriers found (gas phase, electronic energies; reactants and products apart; closed-shell steps only)

product, barrier, reaction energy (eV)

**CC[SiH](/C=C(\C)N)ON**
CC[Si](N)(O)/C=C(\C)N	2.14 ± 0.03	-3.21 ± 0.03
CC[Si@H]1C[C@](C)(N)NO1	2.59 ± 0.03	-0.33 ± 0.03
C.CC[SiH](C=C=N)ON	4.51 ± 0.03	0.98 ± 0.03  (loss of methane)

---

**CC(O)([SiH3])Cl.OC1O/C1=C/Cl**
CC(O)([SiH3])Cl.O=CC(=O)CCl	0.29 ± 0.03	-1.43 ± 0.03

---

**NC1N=COPN1**
N/C=N/C=O.N=P	1.41 ± 0.02	1.69 ± 0.02  (retro-[4+2] cycloaddition)
C#N.N/C=[NH+]/P[O-]	1.68 ± 0.02	1.14 ± 0.02  (retro-[4+2] cycloaddition)
[NH3+]C1N=COP[N-]1	1.91 ± 0.02	1.42 ± 0.02  ([1,3] hydrogen shift)
C=NC(N)NP=O	2.17 ± 0.02	-0.13 ± 0.02
N=CNPOC=N	2.45 ± 0.02	0.12 ± 0.02
NC(N=P)NC=O	2.87 ± 0.02	0.92 ± 0.02
N=C/N=C\OPN	2.94 ± 0.02	0.42 ± 0.02

---

**C=C(C)CN.SNN1[C@H]2C[C@H]21**
CC(C)(CN)N(S)N1[C@H]2C[C@H]21	2.62 ± 0.03	-0.93 ± 0.03  (addition)

---

**C[C@H]1C[C@@](C)(C#CF)[C@H](S)O1**
C[C@H](O)C[C@@](C)(C#CF)C=S	1.64 ± 0.03	0.55 ± 0.03
C[C@@H](C#CF)C[C@H](C)OC=S	3.19 ± 0.03	0.19 ± 0.03

---

**C=CSC(C)(C)F**
C=C(C)F.CC=S	2.25 ± 0.02	0.95 ± 0.02
C=CSC(=C)C.F	2.36 ± 0.02	0.72 ± 0.02  (loss of hydrogen fluoride)
C=C(C)F.C=CS	3.00 ± 0.02	1.06 ± 0.02
C=CF.CC(C)=S	3.42 ± 0.02	0.98 ± 0.02

---

**C/C=N\C1(C)CO1**
CC1=NC(C)OC1	1.51 ± 0.02	-1.25 ± 0.02  ([1,3] shift of a group)
C=C/N=C(/C)CO	1.69 ± 0.02	-0.33 ± 0.02
CC/N=C(/C)C=O	1.75 ± 0.02	-0.68 ± 0.02
C/C=N\C(C)C=O	1.94 ± 0.02	-0.69 ± 0.02
C=C(CO)/N=C\C	2.15 ± 0.02	-0.34 ± 0.02
C/C=N/CC(C)=O	2.78 ± 0.02	-1.02 ± 0.02
C.C=C/N=C1/CO1	3.96 ± 0.09	1.14 ± 0.02  (loss of methane)

---

**CSC(O)(F)[SiH2]S**
CS[C@H](O)[Si@@H](F)S	1.16 ± 0.02	-2.04 ± 0.02
CS.O=C(F)[SiH2]S	1.82 ± 0.02	0.15 ± 0.02  (loss of methanethiol)
CSC1(F)O[SiH2]1.S	2.40 ± 0.02	1.52 ± 0.02  (loss of hydrogen sulfide)
CS[C@]1(F)O[Si@@H]1S.[H][H]	2.69 ± 0.02	0.91 ± 0.02  (loss of hydrogen)
CS/C(O)=[SiH]/S.F	2.77 ± 0.02	1.37 ± 0.02  (loss of hydrogen fluoride)